Computed reactions, easiest found (gas phase, no zero-point energy; products apart; ±0.5 kcal/mol)

**C[Si](C)(C)CN=O**

| product | barrier (kcal/mol) | reaction energy (kcal/mol) |
|---|---|---|
| C=NO[Si](C)(C)C | 27.7 | -34.5 |
| C=NO.C=[Si](C)C | 48.0 | 42.1 |
| C[Si](C)(C)/C=[NH+]/[O-] | 51.0 | -3.5 |
| C[Si](C)(C)/C=N\O | 52.6 | -12.4 |
| C=[Si](C)C.CN=O | 77.7 | 55.0 |